Computed reactions, easiest found (gas phase, electronic energies; reactants and products apart; closed-shell steps only)

{"reactant": "COC/[O+]=C1/C=C(CCO)C(=O)O1", "reactions_kcal_mol": [{"product": "C=[O+]COC1C=C(CCO)C(=O)O1", "barrier": 39.4, "reaction_energy": 18.1, "error": 0.5, "type": "[1,5] hydrogen shift"}, {"product": "COC/[O+]=C1\\OC(O)=C2CCOC21", "barrier": 95.3, "reaction_energy": 28.1, "error": 0.6}]}

{"reactant": "C=CC=C.C=N", "reactions_kcal_mol": [{"product": "C1=CCNCC1", "barrier": 20.9, "reaction_energy": -34.0, "error": 0.4, "type": "[4+2] cycloaddition"}, {"product": "C=C=CCCN", "barrier": 40.3, "reaction_energy": -8.9, "error": 0.4, "type": "addition"}]}

{"reactant": "C/C=N\\C#CSC", "reactions_kcal_mol": [{"product": "C=CN=C=CSC", "barrier": 50.1, "reaction_energy": -4.0, "error": 0.5, "type": "[1,5] hydrogen shift"}, {"product": "C=[S+]/[C-]=C/N=C\\C", "barrier": 64.7, "reaction_energy": 37.4, "error": 0.5, "type": "[1,4] hydrogen shift"}, {"product": "C=[S+][C-]=C=NCC", "barrier": 67.5, "reaction_energy": 31.9, "error": 0.5, "type": "[1,6] hydrogen shift"}]}

{"reactant": "CCC1(CCN)BCC1", "reactions_kcal_mol": [{"product": "BCC/C(=C\\C)CCN", "barrier": 14.9, "reaction_energy": 0.1, "error": 0.6}]}

{"reactant": "CC(=O)NC=N.CO", "reactions_kcal_mol": [{"product": "COC(C)(O)NC=N", "barrier": 40.2, "reaction_energy": -2.6, "error": 0.6, "type": "addition"}, {"product": "COC(C)=O.N=CN", "barrier": 48.3, "reaction_energy": -3.4, "error": 0.6}]}

{"reactant": "OC1C=NSS1.[SiH3]C/N=C\\Br", "reactions_kcal_mol": [{"product": "C=N[C@H](Br)N1SS[C@@H](O)[C@H]1[SiH3]", "barrier": 53.1, "reaction_energy": -6.7, "error": 1.0}]}

{"reactant": "N=C[SiH3].c1ccoc1", "reactions_kcal_mol": [{"product": "[SiH3][C@H]1N[C@@H]2C=C[C@H]1O2", "barrier": 21.9, "reaction_energy": -5.1, "error": 0.6, "type": "[4+2] cycloaddition"}, {"product": "N=C[SiH2]C1C=CCO1", "barrier": 35.8, "reaction_energy": -7.0, "error": 0.6, "type": "addition"}, {"product": "[SiH2]=CNC1C=COC1", "barrier": 48.9, "reaction_energy": 12.7, "error": 0.6, "type": "addition"}, {"product": "N=C([SiH3])C1C=CCO1", "barrier": 51.3, "reaction_energy": -10.0, "error": 0.6, "type": "addition"}]}

{"reactant": "N=CCO.NO", "reactions_kcal_mol": [{"product": "NOC(N)CO", "barrier": 36.1, "reaction_energy": -18.3, "error": 0.5, "type": "addition"}, {"product": "NNC(O)CO", "barrier": 60.9, "reaction_energy": -34.4, "error": 2.0}]}

{"reactant": "C=N.N", "reactions_kcal_mol": [{"product": "NCN", "barrier": 43.5, "reaction_energy": -15.6, "error": 0.2, "type": "addition"}, {"product": "N=CN.[H][H]", "barrier": 77.4, "reaction_energy": 4.4, "error": 0.3}]}

{"reactant": "C=N.Nc1ccccc1", "reactions_kcal_mol": [{"product": "N=C1C=CC=CC1CN", "barrier": 28.2, "reaction_energy": 3.5, "error": 0.6, "type": "addition"}, {"product": "N[C@@]12C=C[C@@H](C=C1)CN2", "barrier": 36.1, "reaction_energy": 12.4, "error": 0.7, "type": "[4+2] cycloaddition"}, {"product": "NC1=C[C@H]2C=C[C@@H]1NC2", "barrier": 37.7, "reaction_energy": 12.1, "error": 0.7, "type": "[4+2] cycloaddition"}, {"product": "N[C@@]12C=C[C@@H](C=C1)NC2", "barrier": 38.8, "reaction_energy": 16.2, "error": 0.7, "type": "[4+2] cycloaddition"}, {"product": "CNC1C=CC=CC1=N", "barrier": 50.9, "reaction_energy": 12.0, "error": 0.6, "type": "addition"}, {"product": "N=CC1C=CCC(N)=C1", "barrier": 62.8, "reaction_energy": 5.4, "error": 0.6, "type": "addition"}]}

{"reactant": "OCOC1=C(O)PNC1", "reactions_kcal_mol": [{"product": "C=O.O=C1CNPC1O", "barrier": 40.8, "reaction_energy": 7.3, "error": 0.6, "type": "loss of formaldehyde"}, {"product": "C=O.OC1=C(O)PNC1", "barrier": 48.3, "reaction_energy": 17.2, "error": 0.6, "type": "loss of formaldehyde"}, {"product": "OCO[C@]12CNP1[C@@H]2O", "barrier": 59.4, "reaction_energy": 20.3, "error": 2.1}, {"product": "O=C1PNCC1OCO", "barrier": 69.4, "reaction_energy": -5.3, "error": 0.6}, {"product": "OCOC1CN=[PH]=C1O", "barrier": 77.9, "reaction_energy": 51.0, "error": 0.7, "type": "[1,4] hydrogen shift"}]}

{"reactant": "NCCC(O)CCCF", "reactions_kcal_mol": [{"product": "C=CCC(O)CCN.F", "barrier": 68.2, "reaction_energy": 15.1, "error": 0.6, "type": "loss of hydrogen fluoride"}, {"product": "F.NCCC1CCCO1", "barrier": 69.0, "reaction_energy": 8.6, "error": 0.6, "type": "loss of hydrogen fluoride"}, {"product": "C=CC(O)CCCF.N", "barrier": 73.2, "reaction_energy": 18.8, "error": 0.6, "type": "loss of ammonia"}, {"product": "C=N.CC(O)CCCF", "barrier": 90.2, "reaction_energy": 25.1, "error": 2.1}]}